Computed reactions and their energies (gas phase, electronic energies; products apart; ±2 kJ/mol)

ONC/C=C(/[NH2:1])[SH:2] → ONC/C=C(/[NH3+:1])[S-:2] ([1,3] hydrogen shift): broken S2–H3; formed N1–H3; energy change 81 kJ/mol

N/C(=C/[CH2:2][NH:3][OH:4])[SH:1] → NC(/C=[CH:2]\[NH2:3])=[S:1].[OH2:4] (loss of water): broken S1–H5, C2–H6, N3–O4; formed N3–H5, O4–H6; energy change -212 kJ/mol

N/C(S)=C/[CH2:1][NH:2][OH:3] → N/C(S)=C/[CH:1]=[NH:2].[OH2:3] (loss of water): broken C1–H4, N2–O3; formed O3–H4; energy change -137 kJ/mol

C[C@@H]1[C@@](C)(N)CO[C@H:2]([NH2:3])[N:1]1C → C[C@H]([C@@](C)(N)CO[CH:2]=[NH:3])[NH:1]C (rearrangement): broken N1–C2, N3–H4; formed N1–H4; energy change 37 kJ/mol

C[C@H]1N(C)[C@@H:1]([NH2:2])[O:3]C[C@]1(C)N → C[C@@H](N(C)[CH:1]=[NH:2])[C@@](C)(N)C[OH:3] (rearrangement): broken C1–O3, N2–H4; formed O3–H4; energy change 28 kJ/mol

C[C@H]1N(C)[C@@H](N)O[CH2:1][C@:2]1(C)[NH2:3] → C[C@@H](N(C)[C@@H](N)O[CH3:1])[C:2](C)=[NH:3] (rearrangement): broken C1–C2, N3–H4; formed C1–H4; energy change 81 kJ/mol

C/C(=C(\N)[OH:3])[CH2:1][F:2] → CC(C(N)=[O:3])=[CH2:1].[FH:2] (loss of hydrogen fluoride): broken C1–F2, O3–H4; formed F2–H4; energy change -46 kJ/mol

C/C(CF)=[C:1](\[NH2:2])[OH:3] → CC(CF)=[C:1]=[O:3].[NH3:2] (loss of ammonia): broken C1–N2, O3–H4; formed N2–H4; energy change 68 kJ/mol

O/C(=C(\CF)[CH3:1])[NH2:2] → OC(C(CF)=[CH2:1])=[NH:2].[H:3][H:4] (loss of hydrogen): broken C1–H3, N2–H4; formed H3–H4; energy change 115 kJ/mol

CC(=[CH2:1])[N:2](C)[PH:3][SiH3] → C/C([CH2:1][PH:3][SiH3])=[N:2]\C ([1,3] shift of a group): broken N2–P3; formed C1–P3; energy change -14 kJ/mol

CC(N(C)[PH:2][SiH3])=[CH2:1] → CC(=[N+](C)[P-:2][SiH3])[CH3:1] ([1,4] hydrogen shift): broken P2–H3; formed C1–H3; energy change 36 kJ/mol

C=C(C)[N:1](C)[PH:2][SiH3:3] → C=C(C)[N:1](C)[SiH2:3][PH2:2] (rearrangement): broken N1–P2, Si3–H4; formed N1–Si3, P2–H4; energy change -82 kJ/mol

C=C(N(C)P[SiH3:2])[CH3:1] → C=C1N(C)P[SiH2:2][CH2:1]1.[H:3][H:4] (loss of hydrogen): broken C1–H3, Si2–H4; formed C1–Si2, H3–H4; energy change 39 kJ/mol